Computed reactant, transition state and product (gas phase, electronic energies; from a machine-learned potential, ±0.5 kcal/mol)

NP1CCCC1 → C1=PCCC1.N (loss of ammonia)

Start (Å)
N 1.886 -1.036 0.603
P 0.248 -1.461 0.373
C -0.197 -0.651 -1.236
C -0.345 0.840 -0.948
C -1.165 0.918 0.336
C -0.549 -0.075 1.332
H 2.207 -0.141 0.263
H 2.537 -1.765 0.357
H 0.545 -0.893 -1.996
H -1.155 -1.060 -1.565
H -0.814 1.381 -1.771
H 0.639 1.292 -0.787
H -2.193 0.625 0.110
H -1.201 1.928 0.746
H -1.287 -0.466 2.030
H 0.243 0.387 1.920

Saddle point (Å), 60 kcal/mol above the start
N 1.776 -0.763 0.638
P 0.065 -1.532 0.260
C -0.207 -0.581 -1.303
C -0.442 0.878 -0.895
C -1.244 0.848 0.406
C -0.615 -0.244 1.270
H 2.293 -0.325 -0.122
H 2.395 -1.365 1.172
H 0.588 -0.721 -2.036
H -1.120 -1.001 -1.733
H -0.949 1.433 -1.685
H 0.517 1.374 -0.718
H -2.297 0.645 0.175
H -1.215 1.821 0.899
H -1.167 -0.551 2.153
H 1.017 -0.096 1.285

Product (Å), 24 kcal/mol from the start
N 2.773 -0.182 0.155
P -0.399 -1.646 0.501
C -0.410 -0.728 -1.116
C -0.752 0.725 -0.777
C -1.706 0.719 0.421
C -1.310 -0.468 1.258
H 3.649 0.320 0.217
H 2.991 -1.164 0.259
H 0.551 -0.818 -1.618
H -1.171 -1.188 -1.752
H -1.176 1.252 -1.631
H 0.170 1.233 -0.493
H -2.745 0.602 0.096
H -1.659 1.650 0.988
H -1.642 -0.556 2.286
H 2.230 0.073 0.970

Bond lengths, start to saddle to product (Å; atoms in order): N1–P2 1.71, 1.91, 3.51; C6–H16 1.09, 1.64, 3.59; N1–H16 2.54, 1.20, 1.01